Calculated reactions, lowest barriers found (gas phase, no zero-point energy; products apart)

Start: CC/C(Br)=C(\C)C(C)=O
  CCC1(Br)OC(C)=C1C   activation energy 214 ± 3 kJ/mol, ΔE 69 ± 3 kJ/mol  (ring closure (ring of 4))
  C/C(O)=C(\C)C1(Br)CC1   activation energy 259 ± 3 kJ/mol, ΔE 60 ± 3 kJ/mol
  C=C1[C@@](Br)(CC)[C@@]1(C)O   activation energy 269 ± 9 kJ/mol, ΔE 134 ± 3 kJ/mol
  C=C(O)/C(C)=C(\Br)CC   activation energy 290 ± 3 kJ/mol, ΔE 48 ± 3 kJ/mol  ([1,3] hydrogen shift)


Start: C=CC(F)O/C=C\F
  O=CC(F)C/C=C\F   activation energy 141 ± 2 kJ/mol, ΔE -63 ± 2 kJ/mol  ([3,3] sigmatropic shift)
  O=CC(F)C/C=C/F   activation energy 143 ± 2 kJ/mol, ΔE -62 ± 2 kJ/mol  ([3,3] sigmatropic shift)
  C/C=C\F.O=C=CF   activation energy 241 ± 2 kJ/mol, ΔE 95 ± 2 kJ/mol
  C=C=CF.O=CCF   activation energy 286 ± 2 kJ/mol, ΔE 119 ± 2 kJ/mol
  C=C=CO/C=C\F.F   activation energy 288 ± 2 kJ/mol, ΔE 132 ± 2 kJ/mol  (loss of hydrogen fluoride)
  C=CC(=O)F.C=CF   activation energy 300 ± 9 kJ/mol, ΔE -47 ± 2 kJ/mol


Start: CC1=NC(CN)=CC1N
  CC1N=C(CN)C=C1N   activation energy 105 ± 3 kJ/mol, ΔE -39 ± 3 kJ/mol  ([1,5] hydrogen shift)
  CC1=C(N)CC(CN)=N1   activation energy 128 ± 3 kJ/mol, ΔE -22 ± 3 kJ/mol  ([1,5] hydrogen shift)
  CC1(N)C=CC(CN)=N1   activation energy 160 ± 3 kJ/mol, ΔE -19 ± 3 kJ/mol  ([1,5] shift of a group)
  CC1=CC(N)C(CN)=N1   activation energy 255 ± 3 kJ/mol, ΔE 1 ± 3 kJ/mol  ([1,5] shift of a group)
  C[C@]12N=C(CN)C[C@H]1N2   activation energy 299 ± 9 kJ/mol, ΔE 41 ± 3 kJ/mol
  C=C1N=C(CN)CC1N   activation energy 321 ± 3 kJ/mol, ΔE 1 ± 3 kJ/mol  ([1,5] hydrogen shift)
  CC1=N[C@]2(CN2)C[C@@H]1N   activation energy 322 ± 3 kJ/mol, ΔE 37 ± 3 kJ/mol


Start: C#CC(=C=O)CN=C
  C=NCC=C=C=C=O   activation energy 150 ± 2 kJ/mol, ΔE 17 ± 2 kJ/mol  ([3,3] sigmatropic shift)
  C#CC(=C)C=O.C#N   activation energy 207 ± 2 kJ/mol, ΔE -3 ± 2 kJ/mol  (loss of hydrogen cyanide)
  C#CC#COCN=C   activation energy 210 ± 2 kJ/mol, ΔE 140 ± 2 kJ/mol  ([3,3] sigmatropic shift)